Computed reactions, easiest found (gas phase, electronic energies; reactants and products apart; closed-shell steps only; from a machine-learned potential)

product, barrier, reaction energy (kJ/mol)

# C=CCOC.N
COCC(C)N	215 ± 2	-81 ± 2  (addition)
COCCCN	227 ± 2	-66 ± 2  (addition)

# O=[N+]([O-])COC[SiH3]
[SiH3]ON1COCO1	188 ± 2	-86 ± 2
O=NOCOC[SiH3]	213 ± 2	-9 ± 2  ([1,2] shift of a group)
C[SiH2]OC[N+](=O)[O-]	249 ± 2	-199 ± 2
[O-]/[N+](O)=C\OC[SiH3]	279 ± 2	65 ± 2  ([1,3] hydrogen shift)
O=NO.[CH2-]/[O+]=C\[SiH3]	280 ± 2	253 ± 2

# CC(C)C1[C@@H](C)O[C@@H]1C
C=C[C@H](C(C)C)[C@@H](C)O	266 ± 2	-7 ± 2
C/C=C(\C(C)C)C(C)O	386 ± 2	-17 ± 2

# C=C(PCO)C1=CCC1
C=O.CC(=P)C1=CCC1	160 ± 3	69 ± 3  (loss of formaldehyde)
OCPC1=C2CCC2C1	237 ± 3	133 ± 3  (ring closure (ring of 4))
C=C1PCO[C@@H]2CC[C@@H]12	272 ± 3	-21 ± 3
C[C@@]1(C2=CCC2)P[C@@H]1O	276 ± 9	4 ± 3
C1CC(=C2COCP2)C1	311 ± 3	-37 ± 3

# CC1(OP)CO1.N#CC1=C2PC12
C[C@@]1(OP[C@H]2PC=C2C#N)CO1	35 ± 4	-346 ± 4

# CBC.COCc1ccco1
COC[C@@H]1C=C[C@@H](B(C)C)O1	117 ± 3	-49 ± 3  (addition)
COCC1(B(C)C)C=CCO1	120 ± 3	-46 ± 3  (addition)
COCC12C=CC[O+]1[BH-](C)C2	218 ± 3	-29 ± 3

# Cc1ccc(COCCN)cc1
C=C1C=CC(C)=CC1.NCC=O	259 ± 4	143 ± 4

# CC#CCOCCl
C=C=CC.O=CCl	195 ± 2	9 ± 2
C=C=C(C)Cl.C=O	211 ± 2	59 ± 2  (loss of formaldehyde)
C=O.CC#CCCl	291 ± 2	58 ± 2  (loss of formaldehyde)
C=C=C(C)OCCl	291 ± 2	-4 ± 2  ([1,3] shift of a group)
CC#CC.O=CCl	315 ± 9	-8 ± 2
CC(Cl)=C1COC1	324 ± 2	-30 ± 2
C=C=C=C.OCCl	327 ± 2	108 ± 2
C=C=C=COCCl.[H][H]	367 ± 2	194 ± 2  (loss of hydrogen)
CC#CC=O.CCl	371 ± 2	31 ± 2  (loss of chloromethane)

# NCCOCc1cccs1
C=C1CC=CS1.NCC=O	242 ± 3	100 ± 3
NCCO/C=C\C=C/C=S	402 ± 3	116 ± 3
C=N.COCc1cccs1	457 ± 3	104 ± 3

# C=CC#C/C(CC)=C(\C)F
C=C.C=CC=C=C=C(C)F	279 ± 3	166 ± 3  (loss of ethylene)

# CCON1C=NCC1=O
CC=O.O=C1CNC=N1	204 ± 3	-112 ± 3  (loss of acetaldehyde)
CC=O.OC1=NC=NC1	204 ± 3	-89 ± 3  (loss of acetaldehyde)
CCO/N=C/N=C\C=O	237 ± 3	113 ± 3
C=C.O=C1CN=CN1O	258 ± 3	84 ± 3  (loss of ethylene)
CCON/C=N\C=C=O	307 ± 3	146 ± 3
CCOn1cncc1O	319 ± 3	41 ± 3  ([1,3] hydrogen shift)

# CCCOCBr
C=O.CCCBr	255 ± 2	51 ± 2  (loss of formaldehyde)
Br.C1CCOC1	264 ± 2	29 ± 2  (loss of hydrogen bromide)
CCC(Br)OC	277 ± 2	-9 ± 2
CCC.O=CBr	351 ± 2	11 ± 2
CBr.CCC=O	374 ± 2	23 ± 2  (loss of bromomethane)